Lowest calculated barriers found (gas phase, no zero-point energy; products apart; ±0.09 eV)

O=NPC1(Cl)CO1
→ O=NCOC(=P)Cl: energy change -0.18 eV   barrier 1.55 eV
→ [O-]/[NH+]=P\C1(Cl)CO1: energy change -0.52 eV   barrier 1.63 eV  ([1,2] hydrogen shift)
→ O=C(Cl)CON=P: energy change -1.45 eV   barrier 1.70 eV
→ [O-]/[NH+]=P/C1(Cl)CO1: energy change -0.53 eV   barrier 1.77 eV  ([1,2] hydrogen shift)
→ O/N=P/C1(Cl)CO1: energy change -0.45 eV   barrier 1.78 eV  ([1,3] hydrogen shift)
→ O=N[PH](Cl)=C1CO1: energy change 1.05 eV   barrier 1.80 eV  ([1,2] shift of a group)
→ O=N/P=C(/Cl)CO: energy change -0.64 eV   barrier 1.87 eV
→ O=N/P=C(\Cl)CO: energy change -0.61 eV   barrier 1.91 eV
→ Cl.O=N/P=C1\CO1: energy change 0.60 eV   barrier 2.06 eV  (loss of hydrogen chloride)